Isomers, calculated energies in eV (gas phase, no zero-point energy; best shapes found; ±0.03 eV)

isomer,energy
C=C[C@H]1C[C@H]1NCC#N,0.00
C=CC(C)C1=NCC1=N,0.22
N=C1CN2CC[C@H]3C[C@]132,0.42
C=C[C@H]1C[C@@]12NCC2=N,0.82
C=C=CCC1=C(N)CN1,1.31